Lowest calculated barriers found (gas phase, electronic energies; reactants and products apart; closed-shell steps only)

OC1CC/C1=C(/F)Br

| product | barrier (kcal/mol) | reaction energy (kcal/mol) | kind |
|---|---|---|---|
| O=CCC/C=C(/F)Br | 74.8 ± 0.6 | -14.3 ± 0.6 |  |

C=CCC1CS1.O/C=C(/O)C=S

| product | barrier (kcal/mol) | reaction energy (kcal/mol) | kind |
|---|---|---|---|
| C[C@H](C[C@H]1CS1)[C@@](O)(C=O)C=S | 22.1 ± 0.8 | -24.8 ± 0.8 | addition |
| O/C=C(/O)[C@H](S)C/C=C/[C@H]1CS1 | 23.4 ± 0.8 | -16.3 ± 0.8 | addition |
| C[C@H](C[C@@H]1CS1)[C@@](O)(C=O)C=S | 24.0 ± 0.8 | -26.3 ± 0.8 | addition |
| O=C[C@](O)(C=S)CCC[C@@H]1CS1 | 24.4 ± 0.8 | -24.1 ± 0.8 | addition |
| O=C[C@](O)(C=S)CCC[C@H]1CS1 | 26.6 ± 0.8 | -24.6 ± 0.8 | addition |
| O/C=C(\C=S)OCCCC1CS1 | 55.2 ± 0.8 | -10.4 ± 0.8 | addition |

C/C(Cl)=C(\C)C(C)N

| product | barrier (kcal/mol) | reaction energy (kcal/mol) | kind |
|---|---|---|---|
| C=C=C(C)C(C)N.Cl | 63.0 ± 0.6 | 30.5 ± 0.6 | loss of hydrogen chloride |
| C=C(Cl)/C(C)=C/C.N | 73.7 ± 0.6 | 13.8 ± 0.6 | loss of ammonia |
| C=C(Cl)/C(C)=C\C.N | 76.6 ± 0.6 | 15.4 ± 0.6 | loss of ammonia |
| C/C=C(/C)Cl.CC=N | 80.2 ± 2.1 | 17.3 ± 0.6 |  |
| C/C=C(\C)Cl.CC=N | 85.8 ± 0.6 | 18.7 ± 0.6 |  |

C=C(N)N(O)C(C)(C)F

| product | barrier (kcal/mol) | reaction energy (kcal/mol) | kind |
|---|---|---|---|
| CC(C)(F)/N=C(\N)CO | 45.1 ± 2.1 | -45.8 ± 0.6 | [1,3] shift of a group |
| C/C(N)=N/O.C=C(C)F | 49.3 ± 0.7 | 3.7 ± 0.7 |  |
| C=C([NH-])[NH+](O)C(C)(C)F | 52.6 ± 0.6 | 30.4 ± 0.7 | [1,3] hydrogen shift |
| CC(=N)N(O)C(C)(C)F | 59.6 ± 0.6 | -10.1 ± 0.6 | [1,3] hydrogen shift |
| C=C(C)F.C=C(N)NO | 91.4 ± 0.8 | 24.5 ± 0.7 |  |

O=C1CC2CC=C(P2)C1=O

| product | barrier (kcal/mol) | reaction energy (kcal/mol) | kind |
|---|---|---|---|
| C=CC1=[PH]=CCC(=O)C1=O | 51.9 ± 2.1 | 15.5 ± 0.7 | ring opening |
| O=C1C(=[OH+])CC2CC=C1[P-]2 | 54.7 ± 2.1 | 54.0 ± 2.1 | [1,5] hydrogen shift |
| O=C1C[C@H]2C[C@H]3C(=C1O)P23 | 57.0 ± 0.7 | 21.3 ± 0.7 |  |
| O=C=CC1CCC(=C=O)P1 | 57.7 ± 0.8 | -15.0 ± 0.7 |  |
| O=C1CC2CCC(=P2)C1=O | 61.5 ± 2.1 | 7.7 ± 0.7 | [1,3] hydrogen shift |
| O=C1C(O)=CC2CC=C1P2 | 70.0 ± 0.7 | 3.9 ± 0.7 | [1,3] hydrogen shift |

C#C[C@]1(F)[C@@H](C)CC[C@]1(N)Cl

| product | barrier (kcal/mol) | reaction energy (kcal/mol) | kind |
|---|---|---|---|
| C#C[C@@]1(F)C(=N)CC[C@@H]1C.Cl | 31.0 ± 0.8 | 16.0 ± 0.8 | loss of hydrogen chloride |
| C#C[C@@](F)(C(=N)Cl)[C@@H](C)CC | 104.1 ± 0.8 | 15.6 ± 0.8 |  |

COC1=C=NC2=CC2C1

| product | barrier (kcal/mol) | reaction energy (kcal/mol) | kind |
|---|---|---|---|
| C=C(C#[N+][C-]1C=C1)OC | 36.2 ± 0.6 | 6.1 ± 0.6 | ring opening |
| [C-]#[N+]C1=CC1/C=C/OC | 44.4 ± 0.6 | -28.2 ± 0.6 |  |
| COC1C#[N+][C-]=CC=C1 | 44.7 ± 0.7 | -14.5 ± 0.7 |  |
| COC1=CC2CC2=N[C]1 | 50.5 ± 0.7 | -3.3 ± 0.7 | [1,6] hydrogen shift |

CCC1=CC1O.O[C@H]1C[C@H]1Cl

| product | barrier (kcal/mol) | reaction energy (kcal/mol) | kind |
|---|---|---|---|
| CC[C@@H]1[C@H](O)[C@H]1O[C@H]1C[C@H]1Cl | 50.4 ± 0.8 | -32.3 ± 0.8 | addition |